Isomers by computed energy, kcal/mol (electronic energies, gas phase; best shapes found; ±0.5 kcal/mol)

| isomer | energy |
|---|---|
| C=CC/C=C/CS(C)=O | 0 |
| CC1CC1/C=C/S(C)=O | 3 |
| C=CC/C=C/[CH-][S+](C)O | 24 |
| C=CCC1C[CH-][S+](C)O1 | 27 |
| C=CC/C=C/C[S+]([CH2-])O | 29 |

| isomer | energy |
|---|---|
| CCC1(C=C=O)CN=CO1 | 0 |
| CCC(=C=C=O)C/N=C\O | 23 |
| C=NC(O)C(=O)C#CCC | 34 |

| isomer | energy |
|---|---|
| C=C(C)CC=O | 0 |
| CC1=CCOC1 | 2 |
| C=C(C)/C=C/O | 4 |
| C=C1CCOC1 | 5 |
| C=C1CC(O)C1 | 16 |
| C[C@@]12CO[C@@H]1C2 | 34 |

| isomer | energy |
|---|---|
| N[C@@H]1NCC[C@H]1O | 0 |
| N=CNCCCO | 3 |
| N=CC(O)CCN | 8 |